Easiest reactions found, calculated (electronic energies, gas phase; reactants and products apart; closed-shell steps only; machine-learned potential)

{"reactant": "C[C@@H]1ONC[C@]1(C)OCO", "reactions_kcal_mol": [{"product": "C=C1CNOC1C.OCO", "barrier": 69, "reaction_energy": 17, "error": 1}, {"product": "C=C(OCO)C(C)ONC", "barrier": 108, "reaction_energy": 16, "error": 1}]}

{"reactant": "OC1=CC=CCO1", "reactions_kcal_mol": [{"product": "C=C/C=C\\C(=O)O", "barrier": 18, "reaction_energy": -14, "error": 1, "type": "ring opening"}, {"product": "O=C=C/C=C\\CO", "barrier": 46, "reaction_energy": 13, "error": 1}, {"product": "OC1C=CC=CO1", "barrier": 49, "reaction_energy": -1, "error": 1, "type": "[1,5] hydrogen shift"}, {"product": "O=C1CC=CCO1", "barrier": 52, "reaction_energy": -15, "error": 1, "type": "[1,3] hydrogen shift"}, {"product": "O[C@@]12C[C@@H]1C=CO2", "barrier": 54, "reaction_energy": 16, "error": 1}]}

{"reactant": "C#CNC(=S)CO", "reactions_kcal_mol": [{"product": "C#C/N=C(/S)CO", "barrier": 37, "reaction_energy": 8, "error": 1, "type": "[1,3] hydrogen shift"}, {"product": "C=C=[NH+]/C([S-])=C/O", "barrier": 45, "reaction_energy": 27, "error": 2, "type": "[1,5] hydrogen shift"}, {"product": "C#CNC1(S)CO1", "barrier": 54, "reaction_energy": 28, "error": 1}, {"product": "S=C1COC[C]N1", "barrier": 61, "reaction_energy": 12, "error": 1}]}

{"reactant": "O=C1CSNS1.O=CC1=NNCC1", "reactions_kcal_mol": [{"product": "O=CC1=NN(C2(O)CSNS2)CC1", "barrier": 43, "reaction_energy": 0, "error": 1, "type": "addition"}, {"product": "O=C1SNSC1N1NCC/C1=C/O", "barrier": 47, "reaction_energy": 3, "error": 1, "type": "addition"}, {"product": "C=[S+]NSC(=O)N1NCC/C1=C/[O-]", "barrier": 65, "reaction_energy": 58, "error": 2}]}

{"reactant": "C[C@@]12SCN=C1O[C@H]2O", "reactions_kcal_mol": [{"product": "C/C(=C\\O)SCN=C=O", "barrier": 19, "reaction_energy": -20, "error": 1}]}

{"reactant": "CCC[C@@H](C)[C@](C)(O)CO", "reactions_kcal_mol": [{"product": "CCCC(C)/C(C)=C\\O.O", "barrier": 70, "reaction_energy": 12, "error": 1, "type": "loss of water"}, {"product": "CCCC(C)C(=O)CC.O", "barrier": 76, "reaction_energy": -3, "error": 1, "type": "loss of water"}, {"product": "CC(=O)CO.CCCCC", "barrier": 84, "reaction_energy": 9, "error": 1}, {"product": "C/C(O)=C/O.CCCCC", "barrier": 115, "reaction_energy": 19, "error": 1}]}

{"reactant": "CC1=NOC[C@@](N)(S)[C@@H]1O", "reactions_kcal_mol": [{"product": "CC1=NOC[C@@]([NH3+])([S-])[C@@H]1O", "barrier": 34, "reaction_energy": 12, "error": 1, "type": "[1,3] hydrogen shift"}, {"product": "CC1=NOCC(=N)C1O.S", "barrier": 50, "reaction_energy": 18, "error": 1, "type": "loss of hydrogen sulfide"}, {"product": "CC1=NOCC(N)=C1O.S", "barrier": 55, "reaction_energy": 16, "error": 1, "type": "loss of hydrogen sulfide"}, {"product": "CC(=N)[C@@H](O)[C@](N)(S)C=O", "barrier": 59, "reaction_energy": -27, "error": 2}, {"product": "C[C@@]12NOC[C@@](N)(S)[C@@H]1O2", "barrier": 75, "reaction_energy": 22, "error": 1}, {"product": "C/C(CO)=N/OCC(N)=S", "barrier": 76, "reaction_energy": 1, "error": 1}, {"product": "C[C@]12NOC[C@](S)(N1)[C@@H]2O", "barrier": 79, "reaction_energy": 24, "error": 1}, {"product": "C/C(C=O)=N/OCC(N)S", "barrier": 96, "reaction_energy": 13, "error": 1}, {"product": "C/C=N/OCC(N)(S)C=O", "barrier": 100, "reaction_energy": 14, "error": 1}]}

{"reactant": "CN(C)[C@@](O)(F)[C@]1(F)CO1", "reactions_kcal_mol": [{"product": "CN(C)C(=O)C1(F)CO1.F", "barrier": 21, "reaction_energy": -4, "error": 1, "type": "loss of hydrogen fluoride"}, {"product": "CNC.O=C(F)C1(F)CO1", "barrier": 30, "reaction_energy": 13, "error": 1, "type": "loss of dimethylamine"}, {"product": "CN(C)C(O)(F)C(=O)CF", "barrier": 61, "reaction_energy": -19, "error": 1}, {"product": "C=NC.CC(=O)C(=O)F.F", "barrier": 64, "reaction_energy": -3, "error": 1}]}